Computed reactions, easiest found (gas phase, electronic energies; products apart; closed-shell steps only)

C=NPC#CC1CS1

| product | reaction energy (kcal/mol) | barrier (kcal/mol) | kind |
|---|---|---|---|
| C#N.P=C=CC1CS1 | 7.6 ± 0.6 | 37.0 ± 0.6 | loss of hydrogen cyanide |
| C=NPC#CCC=S | 2.1 ± 0.6 | 50.5 ± 0.6 |  |
| C=NP=C=CC1CS1 | -2.6 ± 0.6 | 58.5 ± 0.6 | [1,3] hydrogen shift |
| C=NPC#CC(=C)S | 0.3 ± 0.6 | 61.4 ± 2.1 |  |
| CN=[PH]=C=C=C1CS1 | 41.3 ± 0.6 | 61.8 ± 0.6 | [1,6] hydrogen shift |
| C=NPC=C=CC=S | -0.9 ± 0.6 | 96.4 ± 2.1 |  |

C#C[SiH2]CSC

| product | reaction energy (kcal/mol) | barrier (kcal/mol) | kind |
|---|---|---|---|
| CS[SiH2]C1=CC1 | 5.0 ± 0.4 | 66.9 ± 0.5 |  |
| C#C[SiH](C)SC | -27.6 ± 0.4 | 70.6 ± 0.4 |  |